Calculated reaction energies (gas phase, no zero-point energy; relative to separate molecules; machine-learned potential, ±0.5 kcal/mol)

# C#CC=N.N

| product | reaction energy (kcal/mol) |
|---|---|
| [NH-]C=C=C[NH3+] | +26 |
| C#CC(N)N | -12 |